Calculated reaction path (electronic energies, gas phase; ±0.7 kcal/mol)

COC[C@@H]1[C@H]2CCC[C@H]21 → COCCC1=CCCC1

23
reactant, positions in Å
C -2.402 1.387 0.742
C -2.302 0.188 -0.216
C -0.917 -0.394 0.027
C 0.227 0.266 -0.682
C -0.086 0.661 0.730
C -0.960 1.892 0.927
C 1.477 -0.504 -0.995
O 1.767 -1.395 0.059
C 2.946 -2.119 -0.192
H -2.776 1.037 1.705
H -3.082 2.161 0.388
H -3.083 -0.546 -0.022
H -2.413 0.509 -1.254
H -0.803 -1.433 0.300
H -0.039 0.986 -1.449
H 0.616 0.365 1.495
H -0.719 2.662 0.190
H -0.814 2.332 1.912
H 1.352 -1.067 -1.931
H 2.319 0.187 -1.135
H 3.804 -1.449 -0.300
H 3.111 -2.779 0.655
H 2.856 -2.718 -1.104

23
transition state, 65 kcal/mol above the reactant
C -2.271 1.220 0.975
C -1.399 0.530 -0.077
C 0.027 0.803 0.396
C 1.188 0.301 -0.365
C -0.031 1.932 1.261
C -1.432 2.423 1.428
C 1.148 -0.960 -1.135
O 1.752 -2.045 -0.430
C 1.942 -3.151 -1.284
H -2.420 0.549 1.822
H -3.249 1.501 0.590
H -1.624 -0.530 -0.178
H -1.526 0.992 -1.058
H 0.436 -0.049 1.073
H 2.166 0.658 -0.063
H 0.840 2.414 1.682
H -1.621 3.279 0.765
H -1.670 2.751 2.440
H 0.122 -1.231 -1.408
H 1.704 -0.810 -2.071
H 2.602 -2.893 -2.119
H 2.400 -3.944 -0.700
H 0.992 -3.510 -1.694

23
product, -11 kcal/mol relative to the reactant
C -2.432 1.322 1.029
C -1.639 0.145 0.437
C -0.205 0.512 0.742
C 0.915 -0.470 0.631
C -0.107 1.803 1.075
C -1.441 2.499 1.052
C 1.099 -0.978 -0.787
O 2.156 -1.911 -0.788
C 2.380 -2.438 -2.073
H -2.712 1.077 2.053
H -3.345 1.545 0.479
H -1.924 -0.815 0.873
H -1.789 0.060 -0.643
H 0.722 -1.333 1.273
H 1.849 -0.018 0.964
H 0.825 2.303 1.302
H -1.532 3.122 0.159
H -1.594 3.153 1.912
H 0.180 -1.455 -1.151
H 1.331 -0.143 -1.460
H 2.624 -1.647 -2.789
H 3.218 -3.125 -2.002
H 1.501 -2.978 -2.437

Bond lengths, start to saddle to product (Å; atoms in order): C3–H14 1.08, 1.16, 2.13; C4–C5 1.50, 2.61, 2.53; C4–H14 2.22, 1.66, 1.09


CO/C(C)=C(/F)C(C)N=O → CO/C(C)=C(F)\C(C)=[NH+]/[O-] ([1,2] hydrogen shift)

20
reactant, positions in Å
C 1.582 -1.029 1.814
O 0.755 0.065 1.435
C -0.415 -0.316 0.823
C -1.399 -1.105 1.618
C -0.611 0.096 -0.431
F -1.777 -0.208 -1.047
C 0.334 0.864 -1.275
C -0.317 1.951 -2.115
N 1.121 -0.002 -2.241
O 0.963 -1.185 -2.102
H 2.495 -0.599 2.213
H 1.107 -1.640 2.582
H 1.814 -1.650 0.947
H -2.342 -1.179 1.085
H -1.036 -2.116 1.804
H -1.567 -0.624 2.581
H 1.110 1.290 -0.637
H 0.437 2.442 -2.726
H -0.788 2.691 -1.472
H -1.075 1.529 -2.769

20
transition state, 45 kcal/mol above the reactant
C 1.490 -1.370 1.624
O 0.795 -0.205 1.177
C -0.464 -0.417 0.725
C -1.417 -1.218 1.543
C -0.784 0.203 -0.420
F -2.080 0.234 -0.822
C 0.132 0.945 -1.270
C -0.388 2.061 -2.121
N 1.395 0.465 -1.643
O 1.799 -0.645 -1.231
H 2.498 -1.043 1.856
H 1.023 -1.782 2.518
H 1.525 -2.111 0.828
H -2.421 -1.127 1.141
H -1.142 -2.273 1.536
H -1.410 -0.873 2.577
H 1.407 1.442 -0.899
H 0.441 2.542 -2.635
H -0.936 2.788 -1.525
H -1.071 1.659 -2.870

20
product, -8 kcal/mol relative to the reactant
C 1.405 -1.339 1.733
O 0.670 -0.194 1.305
C -0.525 -0.464 0.720
C -1.509 -1.325 1.436
C -0.775 0.149 -0.446
F -2.040 0.119 -0.948
C 0.131 0.936 -1.254
C -0.343 2.179 -1.935
N 1.364 0.533 -1.472
O 1.945 -0.520 -1.077
H 2.356 -0.964 2.095
H 0.886 -1.857 2.541
H 1.576 -2.008 0.893
H -2.469 -1.304 0.929
H -1.167 -2.360 1.474
H -1.636 -0.976 2.461
H 1.929 1.169 -2.040
H 0.469 2.656 -2.482
H -0.732 2.892 -1.208
H -1.143 1.951 -2.637

Bond lengths, start to saddle to product (Å; atoms in order): C7–H17 1.09, 1.42, 1.98; N9–H17 2.06, 1.23, 1.02